Lowest calculated barriers found (gas phase, electronic energies; closed-shell steps only; machine-learned potential)

Reactions of C=CC1NN=CP1C

| product | barrier (eV) | reaction energy (eV) | kind |
|---|---|---|---|
| C=C/C=[NH+]\[N-]/C=P/C | 1.91 ± 0.02 | +1.22 ± 0.03 | ring opening |
| C/P=C\N1CC=CN1 | 3.12 ± 0.09 | +0.80 ± 0.03 | [3,3] sigmatropic shift |
| C/C=C/[P+](C)=C\N=[N-] | 3.16 ± 0.02 | +0.35 ± 0.02 |  |
| C=CC1NNC#P1C | 3.33 ± 0.02 | +1.68 ± 0.02 | [1,2] hydrogen shift |